Easiest reactions found, calculated (electronic energies, gas phase; products apart; closed-shell steps only; from a machine-learned potential)

# [SiH3]c1cnco1
- [C-]#[N+]/C=C(\O)[SiH3]: barrier 280 ± 2 kJ/mol   reaction energy 128 ± 2 kJ/mol
- [SiH2-]C1C=[N+]=CO1: barrier 301 ± 2 kJ/mol   reaction energy 184 ± 2 kJ/mol  ([1,2] hydrogen shift)
- [SiH2]=C1C=NCO1: barrier 315 ± 2 kJ/mol   reaction energy 154 ± 2 kJ/mol  ([1,5] hydrogen shift)
- O=CN=C=C[SiH3]: barrier 331 ± 2 kJ/mol   reaction energy 92 ± 2 kJ/mol
- C1=C[SiH2]OC=N1: barrier 331 ± 2 kJ/mol   reaction energy -102 ± 2 kJ/mol
- O/C=N\C=C=[SiH2]: barrier 362 ± 2 kJ/mol   reaction energy 206 ± 2 kJ/mol

# CC(=O)Oc1cnco1
- C=C=O.O=C1CN=CO1: barrier 230 ± 3 kJ/mol   reaction energy 92 ± 3 kJ/mol  (loss of ketene)
- C=C=O.Oc1cnco1: barrier 265 ± 3 kJ/mol   reaction energy 144 ± 3 kJ/mol  (loss of ketene)
- O=C1CC2(C=NCO2)O1: barrier 316 ± 3 kJ/mol   reaction energy 43 ± 3 kJ/mol
- C=C(O)Oc1cnco1: barrier 321 ± 3 kJ/mol   reaction energy 115 ± 3 kJ/mol  ([1,3] hydrogen shift)

# Sc1cnco1
- O=C/N=C\C=S: barrier 215 ± 9 kJ/mol   reaction energy 81 ± 2 kJ/mol
- S=C1CN=CO1: barrier 222 ± 2 kJ/mol   reaction energy 8 ± 2 kJ/mol

# c1ccc(Cc2cnco2)cc1
- C1=CC2C(=CC1)Cc1ocnc12: barrier 406 ± 4 kJ/mol   reaction energy 124 ± 4 kJ/mol

# NCc1cnco1
- [C-]#[N+]/C=C(\O)CN: barrier 293 ± 2 kJ/mol   reaction energy 112 ± 2 kJ/mol
- NCC1C#[N+][CH-]O1: barrier 328 ± 2 kJ/mol   reaction energy 274 ± 2 kJ/mol  ([1,2] hydrogen shift)
- NC=C=C/N=C\O: barrier 329 ± 2 kJ/mol   reaction energy 144 ± 2 kJ/mol
- N/C=C1/C=NCO1: barrier 356 ± 2 kJ/mol   reaction energy 45 ± 2 kJ/mol  ([1,5] hydrogen shift)
- C1=NCC2(CN2)O1: barrier 365 ± 2 kJ/mol   reaction energy 104 ± 2 kJ/mol
- C1=NCOC12CN2: barrier 368 ± 2 kJ/mol   reaction energy 132 ± 2 kJ/mol

# O=[N+]([O-])c1cnco1
- C#[N+]/C=C(\[O-])[N+](=O)[O-]: barrier 190 ± 2 kJ/mol   reaction energy 160 ± 2 kJ/mol  (ring opening)
- [O-][N+]1=C2OC=NC2O1: barrier 261 ± 3 kJ/mol   reaction energy 209 ± 2 kJ/mol  (ring closure (ring of 4))
- O=NOc1cnco1: barrier 264 ± 2 kJ/mol   reaction energy -20 ± 2 kJ/mol  ([1,2] shift of a group)
- [O-]N(O)C1=C=[N+]=CO1: barrier 269 ± 2 kJ/mol   reaction energy 263 ± 2 kJ/mol  ([1,4] hydrogen shift)
- [O-][N+]1=C2C=NC(O2)O1: barrier 325 ± 2 kJ/mol   reaction energy 303 ± 2 kJ/mol  (ring closure (ring of 5))

# ClCc1cnco1
- C=C1OC=NC1Cl: barrier 214 ± 9 kJ/mol   reaction energy 55 ± 2 kJ/mol  ([1,3] shift of a group)
- C=C1C=NC(Cl)O1: barrier 243 ± 2 kJ/mol   reaction energy 55 ± 2 kJ/mol  ([1,5] shift of a group)
- [C-]#[N+]/C=C(\O)CCl: barrier 285 ± 2 kJ/mol   reaction energy 117 ± 2 kJ/mol
- O/C=N\C=C=CCl: barrier 350 ± 2 kJ/mol   reaction energy 163 ± 2 kJ/mol
- O=CN=C=CCCl: barrier 360 ± 2 kJ/mol   reaction energy 117 ± 2 kJ/mol
- Cl/C=C1\C=NCO1: barrier 376 ± 2 kJ/mol   reaction energy 72 ± 2 kJ/mol  ([1,5] hydrogen shift)
- Cl/C=C1/C=NCO1: barrier 389 ± 2 kJ/mol   reaction energy 67 ± 2 kJ/mol  ([1,5] hydrogen shift)

# OB(O)c1cnco1
- [C-]#[N+]/C=C(\O)B(O)O: barrier 288 ± 2 kJ/mol   reaction energy 130 ± 2 kJ/mol
- O=CN=C=CB(O)O: barrier 329 ± 2 kJ/mol   reaction energy 89 ± 2 kJ/mol
- O/C=N\C=C1/OB1O: barrier 353 ± 2 kJ/mol   reaction energy 260 ± 3 kJ/mol
- OB(O)c1[c-][nH+]co1: barrier 376 ± 2 kJ/mol   reaction energy 181 ± 2 kJ/mol  ([1,2] hydrogen shift)